Computed activation energies (gas phase, electronic energies; relative to separate molecules; closed-shell steps only)

Start: C=C(C)C(C)Br.CC1=CCC1C
- C=C1[C@H](C(C)(C)[C@H](C)Br)C[C@@H]1C: barrier 42.0 ± 0.9 kcal/mol  (addition)
Start: C/C(S)=N\C#N
- CC(=S)NC#N: barrier 30.0 ± 0.5 kcal/mol  ([1,3] hydrogen shift)
- C=C(S)N=C=N: barrier 59.6 ± 0.4 kcal/mol  ([1,5] hydrogen shift)
- C.N#CN=C=S: barrier 82.1 ± 0.5 kcal/mol  (loss of methane)
- C/C(C#N)=N\S: barrier 103.3 ± 0.5 kcal/mol
Start: C/C(C=N)=C/OO
- C/C(C=O)=C/NO: barrier 36.2 ± 0.8 kcal/mol  ([1,5] shift of a group)
Start: COC1=CCC1(C)OCN
- C=C/C(OC)=C(\C)OCN: barrier 34.7 ± 0.7 kcal/mol  (ring opening)
- COC1=C(C)CC1.NC=O: barrier 49.0 ± 0.7 kcal/mol
- C=N.COC1=CCC1(C)O: barrier 55.5 ± 0.7 kcal/mol
- CO[C@@H]1CC[C@@]1(C)O[C]N: barrier 66.1 ± 2.1 kcal/mol
- CO/C(=C/CC(C)=O)CN: barrier 71.2 ± 0.7 kcal/mol
- C=C1CC=C1OC.NCO: barrier 72.2 ± 0.7 kcal/mol
Start: C=C(C#CCC(=N)OC)CC
- C=C=C=C(CC)CC(=N)OC: barrier 87.5 ± 0.9 kcal/mol  ([1,5] shift of a group)
- C=C(/C=C1\CC(OC)=N1)CC: barrier 91.2 ± 0.8 kcal/mol
Start: CSC1(C)SC=C(C)N1C
- C=C1SC=C(C)N1C.CS: barrier 31.7 ± 0.7 kcal/mol  (loss of methanethiol)
- C[N-]/C(C)=C\S/C(C)=[S+]/C: barrier 45.9 ± 0.8 kcal/mol  (ring opening)
- CC1=[N+](C)[C@@](C)([S-])S[C@H]1C: barrier 65.5 ± 0.7 kcal/mol  ([1,4] shift of a group)
- CSC(C)(C)/N=C(/C)C=S: barrier 87.5 ± 1.0 kcal/mol
- CC1=NC(C)(C)[S+](C)C1[S-]: barrier 87.5 ± 1.0 kcal/mol
Start: CCC/N=N\C=C(/O)[SiH3]
- CCCN/N=C\C(=O)[SiH3]: barrier 37.1 ± 0.6 kcal/mol  ([1,5] hydrogen shift)
Start: C[C@@H](Cl)O[C@](C)(Cl)CO
- C=C(CO)OC(C)Cl.Cl: barrier 35.9 ± 0.6 kcal/mol  (loss of hydrogen chloride)
- C/C(=C/O)OC(C)Cl.Cl: barrier 39.2 ± 0.6 kcal/mol  (loss of hydrogen chloride)
- C=COC(C)(Cl)CO.Cl: barrier 45.8 ± 0.6 kcal/mol  (loss of hydrogen chloride)
- C[C@H](C=O)O[C@@H](C)Cl.Cl: barrier 55.9 ± 0.6 kcal/mol  (loss of hydrogen chloride)
- CC(Cl)(CO)OCCCl: barrier 73.8 ± 0.6 kcal/mol
- C=C(Cl)CO.CC(O)Cl: barrier 75.5 ± 0.6 kcal/mol